Computed barriers and reaction energies (electronic energies, gas phase; products apart; closed-shell steps only)

C=[C:1](C(C)C)[O:2][CH2:3][F:4] → C=[C:1](C(C)C)[F:4].[O:2]=[CH2:3] (loss of formaldehyde): broken C1–O2, C3–F4; formed C1–F4; barrier 78.6 ± 0.6 kcal/mol; ΔE 17.8 ± 0.6 kcal/mol

CC(C)[C:2](=[CH2:1])[O:3]CF → CC(C)[C:2]#[CH:1].FC[OH:3] (fragmentation): broken C1–H4, C2–O3; formed O3–H4; barrier 82.5 ± 0.6 kcal/mol; ΔE 34.3 ± 0.6 kcal/mol

C[CH:3](C)[C:2](OCF)=[CH2:1] → C[C:3]1(C)[CH2:1][CH:2]1OCF (rearrangement): broken C3–H4; formed C1–C3, C2–H4; barrier 83.6 ± 2.1 kcal/mol; ΔE 9.6 ± 0.6 kcal/mol

C=[C:1](C(C)C)[O:2][CH2:3]F → C=[CH:1]C(C)C.F[CH:3]=[O:2] (fragmentation): broken C1–O2, C3–H4; formed C1–H4; barrier 93.3 ± 0.6 kcal/mol; ΔE 1.5 ± 0.6 kcal/mol

C[CH:3](C)[C:2](OCF)=[CH2:1] → C[CH2:3]C.FCO[C:2]#[CH:1] (fragmentation): broken C1–H4, C2–C3; formed C3–H4; barrier 112.9 ± 2.1 kcal/mol; ΔE 52.4 ± 0.6 kcal/mol

CN[C:1](C(C)(C)[CH3:3])=[C:2]=O → CN[C:1]1([CH:2]=O)C(C)(C)[CH2:3]1 (rearrangement): broken C3–H4; formed C1–C3, C2–H4; barrier 48.2 ± 0.7 kcal/mol; ΔE -0.5 ± 0.6 kcal/mol

CN[C:1](=C=[O:2])[C:3](C)(C)[CH3:4] → CN[C:1]#C[OH:2].C[C:3](C)=[CH2:4] (fragmentation): broken C1–C3, C4–H5; formed O2–H5; barrier 65.8 ± 0.6 kcal/mol; ΔE 53.6 ± 0.6 kcal/mol

CC(C)(C)[C:2]([NH:1]C)=[C:3]=O → CC(C)(C)/[CH:2]=[N:1]/C.[O+]#[C-:3] (loss of carbon monoxide): broken N1–H4, C2–C3; formed C2–H4; barrier 69.4 ± 0.6 kcal/mol; ΔE -11.4 ± 0.6 kcal/mol

CNC(=[C:1]=O)[C:2](C)(C)[CH3:3] → CNC([C:1](=O)[CH3:3])=[C:2](C)C ([1,3] shift of a group): broken C2–C3; formed C1–C3; barrier 70.5 ± 0.6 kcal/mol; ΔE -12.1 ± 0.6 kcal/mol

C=[C:1]1[O:2]C=N[CH2:3][CH:4]1CC → C(N=[CH2:3])=[O:2].C=[C:1]=[CH:4]CC (retro-[4+2] cycloaddition): broken C1–O2, C3–C4; barrier 66.4 ± 0.7 kcal/mol; ΔE 47.3 ± 0.7 kcal/mol

CC[CH:4]1C(=[CH2:1])O[CH:2]=N[CH2:3]1 → CC/[CH:4]=C1/O[CH:2](N=[CH2:3])[CH2:1]1 ([3,3] sigmatropic shift): broken C3–C4; formed C1–C2; barrier 73.4 ± 0.7 kcal/mol; ΔE 26.1 ± 0.6 kcal/mol

C=C1O[CH:1]=N[CH2:2][CH:3]1[CH2:4]C → C=C(O[CH2:1]N=[CH2:2])/[CH:3]=[CH:4]/C (rearrangement): broken C2–C3, C4–H5; formed C1–H5; barrier 78.1 ± 0.7 kcal/mol; ΔE 26.3 ± 0.6 kcal/mol

C=[C:1]1[O:2]C=NC[CH:3]1CC → C=[C:1]=[C:3](CC)C/N=C\[OH:2] (rearrangement): broken C1–O2, C3–H4; formed O2–H4; barrier 88.8 ± 0.6 kcal/mol; ΔE 25.6 ± 0.7 kcal/mol